Isomers by computed energy, kcal/mol (electronic energies, gas phase; best shapes found)

| isomer | energy |
|---|---|
| O=C=C=C(O)N=S | 0.0 |
| O=C=C1C(=O)N1S | 8.9 ± 2.1 |
| O=C(C#CO)N=S | 15.3 ± 2.1 |
| OC#CC12N=S1O2 | 15.6 ± 2.1 |

| isomer | energy |
|---|---|
| CC1=NN(CC=O)CO1 | 0.0 |
| C[C@H]1O[C@@]2(C)OC=NN12 | 3.4 ± 0.7 |
| C=COC1(C)N=NCO1 | 11.7 ± 0.6 |